Calculated reactions, lowest barriers found (gas phase, electronic energies; reactants and products apart; closed-shell steps only)

reaction, reaction energy, barrier (kJ/mol)
N#CC/C([O-])=C/Br -> N#CC/C=C(\[O-])Br | -64 ± 2 | 169 ± 3
N#CC/C([O-])=C/Br -> N=C1CC([O-])=C1Br | 24 ± 2 | 414 ± 2
C=COC=C=S.CC12CN3[BH-]1[NH+]32 -> C=COCC(=S)[N+]12[BH-]3N1CC32C | -163 ± 4 | 189 ± 9
c1cc(-c2ccncc2)cc(C2CC2)c1 -> C=C/C=C1/C=C(c2ccncc2)C=CC1 | 81 ± 4 | 332 ± 4
CC(=O)/C=N/C(=O)CC=O -> C=COC(N=C=O)C(C)=O | 22 ± 3 | 144 ± 3
CC(=O)/C=N/C(=O)CC=O -> CC(=O)C1NC(=O)C=CO1 | -60 ± 3 | 232 ± 3
CC(=O)/C=N/C(=O)CC=O -> CC(=O)/C=N/C(O)=C\C=O | 26 ± 3 | 265 ± 3
CC(=O)/C=N/C(=O)CC=O -> CC(=O)C#N.O=CCC=O | 81 ± 3 | 329 ± 3